Calculated reactions (gas phase, electronic energies; reactants and products apart)

reactant: C/C(C#[CH:2])=N\N.CC1CSN=[CH:1]1
product: CC(=C=[CH:2][C@H:1]1N=[S+]C[C@@H]1C)[N-]N
bonds: formed C1-C2
barrier: 31.9 ± 2.2 kcal/mol
reaction energy: 18.0 ± 2.2 kcal/mol

reactant: C1[CH2:1][O:2]1.C[N+](=[CH2:3])[O-:4]
product: CN1[CH2:3][O:2]C[CH2:1][O:4]1
bonds: broken C1-O2; formed C1-O4, O2-C3
barrier: 48.9 ± 0.5 kcal/mol
reaction energy: -39.7 ± 0.5 kcal/mol

reactant: C1[CH2:1][O:2]1.C[N+](=[CH2:3])[O-:4]
product: CN([CH:3])[O:4][CH2:1]C[OH:2]
bonds: broken C1-O2, C3-H5; formed C1-O4, O2-H5
barrier: 51.3 ± 0.5 kcal/mol
reaction energy: -2.2 ± 0.5 kcal/mol

reactant: C1[CH2:1][O:2]1.C=[N+](C)[O-:3]
product: C=[N+](C)[O:3][CH2:1]C[O-:2]
bonds: broken C1-O2; formed C1-O3
barrier: 51.4 ± 0.5 kcal/mol
reaction energy: 19.2 ± 0.5 kcal/mol

reactant: C[N+](=[CH2:3])[O-:4].O1[CH2:1][CH2:2]1
product: CN1[CH2:3][CH2:2]O[CH2:1][O:4]1
bonds: broken C1-C2; formed C1-O4, C2-C3
barrier: 55.5 ± 0.5 kcal/mol
reaction energy: -44.0 ± 0.5 kcal/mol

reactant: C1[CH2:1][O:2]1.C=[N+:3]([CH3:4])[O-:5]
product: C=[N:3][O:5][CH2:1]C[O:2][CH3:4]
bonds: broken C1-O2, N3-C4; formed C1-O5, O2-C4
barrier: 81.3 ± 2.1 kcal/mol
reaction energy: -29.4 ± 0.5 kcal/mol

reactant: C1CO[C:3]([CH:2]=[O:1])([F:4])O1
product: C1CO[C:3]2(O1)[O:1][CH:2]2[F:4]
bonds: broken C3-F4; formed O1-C3, C2-F4
barrier: 41.1 ± 0.6 kcal/mol
reaction energy: 20.4 ± 0.6 kcal/mol

reactant: O=[CH:1][C:2]1([F:3])OCCO1
product: O=[C:1]=[C:2]1OCCO1.[FH:3]
bonds: broken C1-H4, C2-F3; formed F3-H4
barrier: 56.9 ± 0.6 kcal/mol
reaction energy: 44.2 ± 0.6 kcal/mol

reactant: O=C[C:1]1([F:2])OC[CH2:3][O:4]1
product: O=C[C:1](OC[CH2:3][F:2])=[O:4]
bonds: broken C1-F2, C3-O4; formed F2-C3
barrier: 77.3 ± 0.6 kcal/mol
reaction energy: -3.6 ± 0.6 kcal/mol

reactant: O=C[C:1]1(F)[O:2][CH2:3][CH2:4][O:5]1
product: O=C[C:1](F)=[O:2].[CH3:3][CH:4]=[O:5]
bonds: broken C1-O5, O2-C3, C4-H6; formed C3-H6
barrier: 80.1 ± 0.6 kcal/mol
reaction energy: 6.1 ± 0.6 kcal/mol